Calculated reactions, lowest barriers found (gas phase, no zero-point energy; reactants and products apart; closed-shell steps only; machine-learned potential)

**CC1(Cl)C(F)=C1Cl**
1. CC1=C(Cl)C1(F)Cl; activation energy 27 ± 1 kcal/mol, ΔE = -12 ± 1 kcal/mol
2. CC1=C(F)C1(Cl)Cl; activation energy 30 ± 1 kcal/mol, ΔE = -5 ± 1 kcal/mol
3. CC(F)(Cl)C#CCl; activation energy 58 ± 1 kcal/mol, ΔE = -15 ± 1 kcal/mol
4. CC(Cl)=C=C(F)Cl; activation energy 60 ± 2 kcal/mol, ΔE = -18 ± 1 kcal/mol


**CO[C@H](F)C[C@H](Br)NO**
1. Br.COC(F)C/C=N\O; activation energy 28 ± 1 kcal/mol, ΔE = 9 ± 1 kcal/mol
2. CO/C=C/C(Br)NO.F; activation energy 48 ± 1 kcal/mol, ΔE = 20 ± 1 kcal/mol
3. CO[C@H](F)C[C@H](Br)[NH2+][O-]; activation energy 58 ± 1 kcal/mol, ΔE = 22 ± 1 kcal/mol
4. COC(F)CC(=N)Br.O; activation energy 68 ± 1 kcal/mol, ΔE = -26 ± 1 kcal/mol
5. CO[C@H](F)CN[C@@H](O)Br; activation energy 95 ± 1 kcal/mol, ΔE = -28 ± 1 kcal/mol


**CC1(C)C(=C=C=C=S)CC1S**
1. C=C(C)C(S)CC#CC=C=S; activation energy 43 ± 1 kcal/mol, ΔE = -1 ± 1 kcal/mol
2. CC(C)=C(C=C=C=S)CC=S; activation energy 47 ± 1 kcal/mol, ΔE = -9 ± 1 kcal/mol
3. CC(C)C(=C=C=C=S)CC=S; activation energy 65 ± 1 kcal/mol, ΔE = -2 ± 1 kcal/mol
4. CC(=C=C=C=S)C(C)(C)C=S; activation energy 69 ± 1 kcal/mol, ΔE = -4 ± 1 kcal/mol
5. C[C@]12C[C@@]1(C#CC=S)C[C@@H]2S; activation energy 75 ± 1 kcal/mol, ΔE = 4 ± 1 kcal/mol


**CN(O)SCO.NC1CCCS1**
1. O.[CH2-][S+](NC1CCCS1)N(C)O; activation energy 69 ± 1 kcal/mol, ΔE = 34 ± 1 kcal/mol


**C=CC(=C)C(C)C(=C)N**
1. C=C(N)C(C)C1=CCC1; activation energy 47 ± 1 kcal/mol, ΔE = 9 ± 1 kcal/mol
2. C=C[C@]12CC[C@@]1(N)[C@@H]2C; activation energy 52 ± 1 kcal/mol, ΔE = 15 ± 1 kcal/mol


**C=C1C(=C)C1(C)N**
1. C=C1C(=C)C1=C.N; activation energy 74 ± 1 kcal/mol, ΔE = 22 ± 1 kcal/mol
2. C=C1[C@@]2(C)N[C@@]12C; activation energy 86 ± 1 kcal/mol, ΔE = 10 ± 1 kcal/mol


**CC(C)C1(C)PCC1=O**
1. C=C=O.CC(=P)C(C)C; activation energy 55 ± 1 kcal/mol, ΔE = 35 ± 1 kcal/mol
2. CC(C)[C@]1(C)P2C[C@@]21O; activation energy 59 ± 1 kcal/mol, ΔE = 20 ± 1 kcal/mol
3. C=PC(C)(C=O)C(C)C; activation energy 78 ± 1 kcal/mol, ΔE = 13 ± 1 kcal/mol


**C=C1SC(C)S1.NCC(O)S**
1. C=C(NC[C@H](O)S)S[C@H](C)S; activation energy 41 ± 1 kcal/mol, ΔE = -12 ± 1 kcal/mol
2. C=CSC(C)S.N=CC(O)S; activation energy 59 ± 1 kcal/mol, ΔE = 6 ± 1 kcal/mol